Calculated reaction energies (gas phase, electronic energies; products apart; closed-shell steps only; machine-learned potential, ±0.7 kcal/mol)

{"reactant": "CC(=O)CC(C#N)B(O)O", "reactions_kcal_mol": [{"product": "C[C@]1(O)C[C@@H](C#N)B(O)O1", "reaction_energy": 2.9}, {"product": "CC(=O)CC=C=NB(O)O", "reaction_energy": 14.2, "type": "[1,3] shift of a group"}, {"product": "C=C(CC=C=N)OB(O)O", "reaction_energy": 18.4}, {"product": "C=C(O)CC(C#[NH+])B([O-])O", "reaction_energy": 60.2}, {"product": "C=C(O)CC(C#N)B(O)O", "reaction_energy": 14.1, "type": "[1,3] hydrogen shift"}, {"product": "C/C(O)=C\\C(C#N)B(O)O", "reaction_energy": 17.1, "type": "[1,3] hydrogen shift"}, {"product": "CC1(O)CC(B(O)O)=C=N1", "reaction_energy": 77.4}, {"product": "C=C1CC(B(O)O)C(=N)O1", "reaction_energy": 6.3}, {"product": "CC(=O)OB(O)C(C)C#N", "reaction_energy": -1.9}, {"product": "C.N#CC(C=C=O)B(O)O", "reaction_energy": 35.7, "type": "loss of methane"}, {"product": "CC(=O)[C@H]1C(=N)[C@@H]1B(O)O", "reaction_energy": 39.5}]}

{"reactant": "C#CCC(C#N)CC(F)F", "reactions_kcal_mol": [{"product": "C=C=CN=C=CCC(F)F", "reaction_energy": 30.4, "type": "[3,3] sigmatropic shift"}, {"product": "C#CCC(C#N)/C=C\\F.F", "reaction_energy": 23.1, "type": "loss of hydrogen fluoride"}, {"product": "C#CCC=C=N.C=C(F)F", "reaction_energy": 56.4}, {"product": "C#C/C=N\\C=C/CC(F)F", "reaction_energy": 20.6}, {"product": "FC(F)CC1=C=NC=CC1", "reaction_energy": 26.9}]}